Calculated reactions, lowest barriers found (gas phase, electronic energies; relative to separate molecules; products in contact; closed-shell steps only; ±0.9 kcal/mol)

# C=NCC1[BH2-][NH2+]1.CN1CC=C1Cl

| product | barrier (kcal/mol) | reaction energy (kcal/mol) | kind |
|---|---|---|---|
| C=NCC1(C2=CC[NH+]2C)[BH2-][NH2+]1.[Cl-] | 75 | -18 |  |